Computed barriers for different R in [R]C=CC=C with hydroxyborane (addition) (electronic energies, gas phase; relative to separate molecules; lowest routes found; ±0.6 kcal/mol)

R = dimethylphosphino: BO.C=C/C=C/P(C)C → C/C=C\C(BO)P(C)C

R,barrier / kcal/mol,reaction energy / kcal/mol
dihydroxyboryl,24,-33
bromo,27,-34
H,29,-34
cyanomethyl,31,-31
dimethylphosphino,31,-32